Calculated reactions, lowest barriers found (gas phase, no zero-point energy; products apart; machine-learned potential, ±0.5 kcal/mol)

{"reactant": "C/C(=C/NO)NO", "reactions_kcal_mol": [{"product": "CC(=N)/C=[NH+]\\[O-].O", "barrier": 14.3, "reaction_energy": -32.9, "type": "loss of water"}, {"product": "C/C(C=N)=N\\O.O", "barrier": 18.4, "reaction_energy": -43.4, "type": "loss of water"}, {"product": "CC(=N)/C=N/O.O", "barrier": 20.4, "reaction_energy": -43.1, "type": "loss of water"}]}